Calculated reactions (electronic energies, gas phase; relative to separate molecules; closed-shell steps only)

C#CCCC(Br)OC(N)=O

| product | barrier (kcal/mol) |
|---|---|
| C#CCCC(Br)OC(=N)O | 54.0 ± 0.7 |
| C#CCCC(O)Br.N=C=O | 54.6 ± 0.7 |
| C#CC/C=C\Br.NC(=O)O | 55.7 ± 0.7 |
| N[C@@]1(O)C=C=CC[C@@H](Br)O1 | 71.0 ± 0.7 |
| N[C@@]1(O)C=C=CC[C@H](Br)O1 | 73.6 ± 0.7 |

---

C#CSCO.CC(=S)C1N=N1

| product | barrier (kcal/mol) |
|---|---|
| C=C(SCO)SC(=C)C1N=N1 | 26.1 ± 0.8 |
| C=C(SCO)N1N=C1C(C)=S | 41.7 ± 0.8 |

---

CC#C[C@@](N)(CF)[C@H](C)CO

| product | barrier (kcal/mol) |
|---|---|
| C=C=[C-][C@@]([NH3+])(CF)[C@H](C)CO | 62.0 ± 0.8 |
| C=C(C)C(N)(C#CC)CF.O | 74.6 ± 0.8 |
| C#CC.CC(CO)C(=N)CF | 78.7 ± 0.8 |
| C/C=C1/[C@@](C)(CO)[C@]1(N)CF | 94.9 ± 0.8 |
| C/C=C1/N[C@]1(CF)[C@H](C)CO | 97.6 ± 0.8 |
| CC#CC(=N)CF.CCCO | 108.2 ± 0.8 |

---

C=C1CCOC(=C=O)O1

| product | barrier (kcal/mol) |
|---|---|
| O=C1C[C@@]23CCO[C@@]12O3 | 43.5 ± 0.5 |
| C#CCCOC(=O)C=O | 57.0 ± 0.4 |
| O=C1CCOC#COC1 | 66.4 ± 0.4 |

---

CC(C)N1CC(Cl)CN1

| product | barrier (kcal/mol) |
|---|---|
| CC(C)N1C=CCN1.Cl | 58.8 ± 0.6 |
| CC(C)[NH+]1C[C-](Cl)CN1 | 72.9 ± 0.6 |
| C[C@@H]1C[C@@H]2CNN1C2.Cl | 76.3 ± 0.7 |

---

B1C=COC1.CN1C=C1N

| product | barrier (kcal/mol) |
|---|---|
| CN1[C@@H]2[C@@H]3OCB[C@@H]3[C@@]21N | 12.9 ± 0.7 |

---

CC1C=C(C#N)SC1

| product | barrier (kcal/mol) |
|---|---|
| CC1C=[S+][C-](C#N)C1 | 63.1 ± 0.6 |
| CC(C)=CC(=S)C#N | 70.6 ± 0.6 |
| CC/C=C\C(=S)C#N | 79.8 ± 0.6 |
| CC1=CC(=C=N)SC1 | 98.7 ± 0.6 |

---

CNCOC(N)=C=CO

| product | barrier (kcal/mol) |
|---|---|
| C=NC.NC(=O)/C=C/O | 19.3 ± 0.6 |
| CNCOC(=N)/C=C\O | 49.9 ± 0.6 |
| CNCO.N=C=C=CO | 60.4 ± 0.6 |